Calculated barriers (gas phase, electronic energies; relative to separate molecules)

Reactions of C=CC(=C)S.N/C=C1/OC1=O

| product | barrier (kcal/mol) | kind |
|---|---|---|
| N[C@H]1CC=C(S)C[C@]12OC2=O | 14.9 ± 0.8 | [4+2] cycloaddition |
| C=CC(=S)C/C(=C/N)C(=O)O | 22.2 ± 2.1 |  |

Reactions of C=C(N)C(C)(F)SC(C)C

| product | barrier (kcal/mol) | kind |
|---|---|---|
| C=C(N)C(=C)SC(C)C.F | 45.9 ± 0.7 | loss of hydrogen fluoride |
| C=C(N)C(=C)F.CC(C)S | 63.5 ± 2.1 |  |
| C=C(N)C(C)=S.CC(C)F | 73.9 ± 0.7 |  |
| CC/C(N)=C(/C)F.CC=S | 91.5 ± 0.7 |  |

Reactions of CC(C)=C1OC(C)P1

| product | barrier (kcal/mol) | kind |
|---|---|---|
| C/C=[PH+]\C([O-])=C(C)C | 49.5 ± 2.1 | ring opening |
| CC1OC(C(C)C)=P1 | 54.6 ± 0.6 |  |
| CC(C)=C1[OH+]C(C)[P-]1 | 63.1 ± 0.6 | hydrogen shift |
| C=COC(=P)C(C)C | 66.0 ± 0.6 |  |